Computed reactions, easiest found (electronic energies, gas phase; products apart)

From ClC#CN1OCCC1CBr

| product | reaction energy (kcal/mol) | barrier (kcal/mol) | kind |
|---|---|---|---|
| O=CCC(CBr)N=C=CCl | -51.8 ± 0.7 | 38.2 ± 0.7 |  |
| ClC=C=NOCC/C=C\Br | -2.7 ± 0.7 | 44.5 ± 0.7 |  |
| ClC=C=NOCC/C=C/Br | -1.9 ± 0.7 | 45.3 ± 0.7 |  |

---

From CC1(O)OC=C1Br

| product | reaction energy (kcal/mol) | barrier (kcal/mol) | kind |
|---|---|---|---|
| C/C(O)=C(/Br)C=O | -27.4 ± 0.5 | 14.8 ± 0.5 | ring opening |
| C/C(O)=C(\Br)C=O | -31.6 ± 0.5 | 19.5 ± 0.5 | ring opening |

---

From CSN(C)/C=C(\C)Cl

| product | reaction energy (kcal/mol) | barrier (kcal/mol) | kind |
|---|---|---|---|
| C=C(Cl)/C=N/C.CS | 9.6 ± 0.6 | 42.9 ± 2.1 | loss of methanethiol |
| C/N=C\C(C)Cl.C=S | 16.3 ± 0.6 | 46.8 ± 0.6 |  |
| C=C=CN(C)SC.Cl | 31.4 ± 0.6 | 71.3 ± 0.6 | loss of hydrogen chloride |

---

From C[C@H]1[C@H](SCF)C12N=NN=N2

| product | reaction energy (kcal/mol) | barrier (kcal/mol) | kind |
|---|---|---|---|
| C[C@@H]1[C-]([N+]#N)[C@H]1SCF.N#N | -22.1 ± 0.8 | 8.6 ± 0.8 | retro-[3+2] cycloaddition |
| CC(/C=[S+]/[CH-]F)c1nn[nH]n1 | 8.7 ± 0.8 | 69.7 ± 0.8 |  |
| C=C/C(=C\[S-])[N+]#N.CF.N#N | -29.5 ± 0.8 | 92.0 ± 2.2 |  |